Addition, calculated barrier and reaction energy (gas phase, no zero-point energy; relative to separate molecules; closed-shell steps only)

barrier, reaction energy in kcal/mol
C=[N+](C)[O-].O=CCB(O)O | CN(O)CC(=O)CB(O)O | 41 ± 1 | -24 ± 1
O=CSC#CBr.OC1=C(S)CC1 | O=CS/C(=C\Br)C1(O)CCC1=S | 19 ± 1 | -49 ± 1
CC(=O)CO.O=[N+]([O-])O | CC(=O)C(O)ON(O)O | 49 ± 2 | -3 ± 1
CC=O.CS | CSC(C)O | 35 ± 1 | -15 ± 1
Cl.O=CCc1ccccc1 | O=CCC1=CC=CC(Cl)C1 | 50 ± 1 | +14 ± 1
C=CC(=C)OC.CC=O | CO/C(C)=C/CC(C)=O | 41 ± 1 | -28 ± 1
CC(=O)OCC=O.Oc1ccccc1 | C[C@@H](OCC=O)O[C@H]1C=CC=CC1=O | 77 ± 1 | +35 ± 1
CC(=O)C(F)F.c1ccncc1 | C=C(OC1C=CC=NC1)C(F)F | 58 ± 1 | +29 ± 1
C=CC=C.CC(=O)C=O | C=C=CCC(O)C(C)=O | 36 ± 1 | -8 ± 1
Cl.O=CCC(F)F | OC(Cl)CC(F)F | 25 ± 1 | -13 ± 1
O=CCc1cccs1.c1ccoc1 | O=C/C=C1\SC=C[C@@H]1[C@H]1C=COC1 | 41 ± 1 | +8 ± 1
Cc1ccc(CC=O)cc1.N | CC1=C[C@@H](N)[C@H](CC=O)C=C1 | 68 ± 1 | +19 ± 1
CC(=O)O.CC=O | C=C(O)OC(C)O | 37 ± 1 | +15 ± 1
CSCC#CCl.N=C(O)O | CSC/C=C(\Cl)NC(=O)O | 32 ± 1 | -57 ± 1
CC=O.Oc1ccccc1 | C=COC1(O)C=CC=CC1 | 57 ± 1 | +25 ± 1